Computed reactions, easiest found (gas phase, no zero-point energy; ±3 kJ/mol)

{
  "reactant": "CC[C@]1(N)CO[C@@H](C=S)[C@@H]1O",
  "reactions_kj_mol": [
    {
      "product": "CC[C@]1(N)CO[C@@H](CS)C1=O",
      "barrier": 188,
      "reaction_energy": -59
    },
    {
      "product": "CC[C@]1(N)CO/C(=C/S)[C@@H]1O",
      "barrier": 240,
      "reaction_energy": -23,
      "type": "[1,3] hydrogen shift"
    },
    {
      "product": "CC[C@H](N)CO[C@H](C=O)C=S",
      "barrier": 388,
      "reaction_energy": 57
    },
    {
      "product": "CCC(=N)[C@@H](O)[C@H](C=S)OC",
      "barrier": 415,
      "reaction_energy": 44
    }
  ]
}